Easiest reactions found, calculated (electronic energies, gas phase; products apart; from a machine-learned potential)

Reactant: ClC12CN1N2
Product: C=NC(=N)Cl
Barrier: 85 ± 2 kJ/mol
Reaction energy: -234 ± 1 kJ/mol

Reactant: ClC12CN1N2
Product: C=C(Cl)N=N
Barrier: 155 ± 8 kJ/mol
Reaction energy: -128 ± 1 kJ/mol

Reactant: ClC12CN1N2
Product: ClCC1=NN1
Barrier: 201 ± 9 kJ/mol
Reaction energy: -45 ± 1 kJ/mol

Reactant: ClC12CN1N2
Product: ClNC1=NC1
Barrier: 205 ± 8 kJ/mol
Reaction energy: -32 ± 1 kJ/mol

Reactant: ClC12CN1N2
Product: ClC1=NNC1
Barrier: 213 ± 2 kJ/mol
Reaction energy: -108 ± 1 kJ/mol

Reactant: ClC12CN1N2
Product: ClC1=CN=N1.[H][H]
Barrier: 308 ± 1 kJ/mol
Reaction energy: 187 ± 1 kJ/mol

Reactant: C#CC[C@H]1S[C@@H]1C
Product: C=C=CS/C=C/C
Barrier: 210 ± 2 kJ/mol
Reaction energy: 20 ± 2 kJ/mol

Reactant: C#CC[C@H]1S[C@@H]1C
Product: C#C/C=C/C(C)S
Barrier: 246 ± 2 kJ/mol
Reaction energy: 10 ± 2 kJ/mol

Reactant: C#CC[C@H]1S[C@@H]1C
Product: C#CC/C(S)=C/C
Barrier: 249 ± 9 kJ/mol
Reaction energy: 11 ± 2 kJ/mol

Reactant: C#CC[C@H]1S[C@@H]1C
Product: C#CC/C=C(/C)S
Barrier: 254 ± 9 kJ/mol
Reaction energy: 13 ± 2 kJ/mol

Reactant: C#CC[C@H]1S[C@@H]1C
Product: C=C=C.CC1=CS1
Barrier: 320 ± 2 kJ/mol
Reaction energy: 227 ± 2 kJ/mol

Reactant: CC(=O)C(=O)CN(C)C
Product: C=[N+](C)C/C(O)=C(/C)[O-]
Barrier: 178 ± 3 kJ/mol
Reaction energy: 175 ± 3 kJ/mol

Reactant: CC(=O)C(=O)CN(C)C
Product: CN(C)/C=C1/OC1(C)O
Barrier: 230 ± 3 kJ/mol
Reaction energy: 135 ± 3 kJ/mol

Reactant: CC(=O)C(=O)CN(C)C
Product: CC(=O)C1CN(C)CO1
Barrier: 252 ± 3 kJ/mol
Reaction energy: -7 ± 3 kJ/mol

Reactant: CC(=O)C(=O)CN(C)C
Product: C=C(O)C(C)=O.C=NC
Barrier: 258 ± 3 kJ/mol
Reaction energy: 64 ± 3 kJ/mol

Reactant: CC(=O)C(=O)CN(C)C
Product: CC(=O)CN(C)C.[C-]#[O+]
Barrier: 281 ± 3 kJ/mol
Reaction energy: 3 ± 3 kJ/mol

Reactant: CC(=O)C(=O)CN(C)C
Product: C=C(O)C(=O)CN(C)C
Barrier: 300 ± 3 kJ/mol
Reaction energy: 17 ± 3 kJ/mol

Reactant: CC(=O)C(=O)CN(C)C
Product: CC(=O)/C(O)=C\N(C)C
Barrier: 302 ± 3 kJ/mol
Reaction energy: 12 ± 3 kJ/mol

Reactant: CC(=O)C(=O)CN(C)C
Product: CC(=O)/C(O)=C/N(C)C
Barrier: 321 ± 3 kJ/mol
Reaction energy: -20 ± 3 kJ/mol

Reactant: CC(=O)C(=O)CN(C)C
Product: C=C=O.CN(C)CC=O
Barrier: 329 ± 3 kJ/mol
Reaction energy: 123 ± 3 kJ/mol